Lowest calculated barriers found (electronic energies, gas phase; closed-shell steps only; ±0.9 kcal/mol)

Reactant: CP(C)C#CCc1ccc(F)cc1
Product: CP(C)#C/C=C\c1ccc(F)cc1
Barrier: 69 kcal/mol
Reaction energy: 34 kcal/mol